Calculated reaction path (electronic energies, gas phase; from a machine-learned potential, ±0.6 kcal/mol)

C=C1CCSC1CC → C=C.CC1=CSCC1 (loss of ethylene)

Reactant (Å):
C 1.345 -0.590 1.411
C 0.179 -0.388 0.800
C -1.105 -0.028 1.488
C -2.126 -1.038 0.976
S -1.758 -1.246 -0.798
C -0.047 -0.595 -0.675
C 0.100 0.686 -1.499
C 1.540 1.171 -1.583
H 1.450 -0.436 2.477
H 2.220 -0.911 0.863
H -1.007 -0.058 2.572
H -1.416 0.978 1.196
H -3.152 -0.694 1.080
H -2.013 -1.993 1.486
H 0.639 -1.351 -1.059
H -0.288 0.492 -2.500
H -0.541 1.457 -1.066
H 2.180 0.410 -2.031
H 1.936 1.403 -0.595
H 1.609 2.069 -2.195

Transition state (Å), 58.8 kcal/mol above it:
C 1.518 -0.269 0.927
C 0.184 -0.630 0.665
C -0.999 -0.039 1.385
C -2.205 -0.883 0.985
S -1.926 -1.368 -0.754
C -0.176 -1.082 -0.600
C 0.226 0.632 -1.714
C 1.349 1.334 -1.242
H 1.749 0.168 1.893
H 2.293 -0.927 0.549
H -0.862 -0.027 2.465
H -1.138 0.999 1.053
H -3.145 -0.344 1.056
H -2.261 -1.787 1.590
H 0.469 -1.731 -1.176
H 0.318 0.047 -2.619
H -0.759 1.048 -1.554
H 2.293 1.215 -1.758
H 1.623 0.677 -0.002
H 1.196 2.311 -0.800

Product (Å), at +21.3 kcal/mol:
C 1.545 -0.523 1.046
C 0.138 -0.846 0.670
C -1.018 -0.150 1.342
C -2.262 -0.983 1.043
S -1.979 -1.749 -0.588
C -0.243 -1.647 -0.329
C 0.322 1.271 -2.038
C 1.331 2.093 -1.763
H 1.736 -0.774 2.090
H 2.259 -1.057 0.424
H -0.869 -0.045 2.416
H -1.112 0.860 0.925
H -3.179 -0.402 1.011
H -2.368 -1.785 1.772
H 0.417 -2.185 -0.994
H 0.442 0.432 -2.708
H -0.659 1.405 -1.604
H 2.309 1.948 -2.200
H 1.727 0.548 0.927
H 1.211 2.931 -1.093

Bond lengths, start to saddle to product (Å; atoms in order): C6–C7 1.53, 2.08, 3.43; C8–H19 1.09, 1.43, 3.13; C1–H19 2.89, 1.33, 1.09